Loss of acetylene, calculated reaction energy and barrier (gas phase, no zero-point energy; products apart; closed-shell steps only)

(reaction energy, barrier; kcal/mol)
C=CC(C)(C)N=C → C#C.CN=C(C)C: 34.6 ± 0.5, 68.2 ± 0.5
C=CC(C=C)C(C)C → C#C.C/C=C/C(C)C: 35.0 ± 0.3, 68.8 ± 0.3
C=CC(CF)C(=C)C → C#C.CC(C)=CCF: 37.0 ± 0.6, 69.7 ± 0.6
C=CC(C=C)C(C)C → C#C.C/C=C\C(C)C: 36.1 ± 0.3, 70.6 ± 0.3
C=CN(C#N)C(=O)CC → C#C.CCC(=O)N=C=N: 44.8 ± 0.6, 74.3 ± 0.6
C=CC/C=C/N(C)COC(F)(F)F → C#C.C=CCN(C)COC(F)(F)F: 45.0 ± 0.9, 78.4 ± 0.9
C=CC/C=C\N(C)CC=C → C#C.C=CCN(C)CC=C: 39.9 ± 0.7, 78.8 ± 0.7
C=CC(/[S+]=C/C=[B-](O)O)C(=O)OC → C#C.CO/C(O)=C/[S+]=C/C=[B-](O)O: 62.6 ± 0.9, 83.6 ± 0.9
C=CN(C)C → C#C.CNC: 40.3 ± 0.4, 113.5 ± 0.4
C=CN(C)CSC → C#C.CNCSC: 39.2 ± 0.5, 114.9 ± 0.5